Calculated reaction path (gas phase, no zero-point energy; ±0.6 kcal/mol)

C=C(S)C/C(=C/N)CCCl → C=C1CC(CN)(CCCl)S1

Start (Å)
C -0.9 0.5 -3.1
C -0.8 -0.4 -2.1
S -2.1 -1.6 -2.0
C 0.3 -0.5 -1.1
C -0.0 -0.2 0.3
C -1.1 0.5 0.6
N -1.5 0.8 1.9
C 1.0 -0.7 1.3
C 2.1 0.3 1.5
Cl 3.3 -0.3 2.7
H -0.1 1.2 -3.2
H -1.7 0.6 -3.8
H -2.1 -1.8 -0.6
H 1.1 0.1 -1.5
H 0.7 -1.6 -1.2
H -1.8 0.8 -0.1
H -2.1 1.6 2.0
H -0.8 0.9 2.6
H 0.5 -0.8 2.3
H 1.4 -1.6 1.0
H 1.7 1.3 1.9
H 2.6 0.5 0.6

Saddle point (Å), 53 kcal/mol above the start
C -0.7 -0.5 -3.5
C -0.8 -0.6 -2.1
S -2.1 -1.4 -1.4
C 0.3 -0.0 -1.2
C -0.0 -0.1 0.2
C -1.2 0.8 0.7
N -1.4 0.8 2.1
C 0.8 -0.8 1.1
C 2.0 0.0 1.6
Cl 3.0 -0.9 2.7
H 0.1 0.0 -3.9
H -1.4 -1.1 -4.1
H -2.1 0.3 0.2
H 0.4 1.0 -1.6
H 1.2 -0.6 -1.5
H -1.1 1.8 0.2
H -2.3 1.0 2.3
H -0.8 1.5 2.6
H 0.2 -1.2 2.0
H 1.2 -1.7 0.6
H 1.6 0.9 2.2
H 2.6 0.4 0.8

Product (Å), -1 kcal/mol from the start
C -0.9 -0.6 -3.4
C -0.7 -0.6 -2.1
S -1.5 -1.3 -0.7
C 0.4 0.1 -1.3
C -0.2 -0.2 0.1
C -0.8 1.1 0.7
N -1.6 0.7 1.9
C 0.7 -1.0 1.0
C 1.8 -0.1 1.6
Cl 3.0 -1.1 2.5
H -0.3 -0.1 -4.1
H -1.8 -1.2 -3.8
H -1.4 1.6 -0.1
H 0.5 1.2 -1.5
H 1.4 -0.3 -1.4
H -0.0 1.8 1.0
H -2.4 0.1 1.7
H -1.9 1.5 2.4
H 0.1 -1.4 1.9
H 1.2 -1.8 0.5
H 1.4 0.6 2.3
H 2.4 0.4 0.8

Bond lengths, start to saddle to product (Å; atoms in order): S3–H13 1.34, 2.35, 2.88; S3–C5 3.40, 2.97, 1.86; C6–H13 2.77, 1.11, 1.10


S=C/N=C1\CN1 → N=C1CSC=N1 ([1,5] shift of a group)

Start (Å)
S 1.8 -1.0 -1.5
C 0.2 -1.1 -1.6
N -0.7 -0.1 -1.1
C -0.5 0.3 0.1
C 0.2 0.3 1.3
N -1.0 1.2 0.9
H -0.3 -1.8 -2.2
H 1.1 0.7 1.4
H -0.1 -0.4 2.1
H -0.9 2.1 0.8

Saddle point (Å), 15 kcal/mol above the start
S 1.6 -1.4 -0.8
C 0.1 -0.9 -1.5
N -0.8 -0.1 -1.1
C -0.6 0.3 0.2
C 0.5 0.2 1.0
N -1.1 1.0 1.1
H -0.1 -1.4 -2.5
H 1.3 0.9 0.9
H 0.5 -0.4 1.9
H -1.6 1.9 0.9

Product (Å), -49 kcal/mol from the start
S 1.4 -1.2 -0.5
C 0.0 -0.8 -1.4
N -0.9 0.0 -1.0
C -0.5 0.5 0.3
C 0.8 -0.1 0.8
N -1.2 1.3 1.0
H -0.1 -1.2 -2.4
H 1.5 0.7 1.0
H 0.7 -0.7 1.7
H -2.0 1.6 0.5

Changing bonds at start, saddle and product (Å; atoms numbered as listed): C5–N6 1.52, 1.83, 2.43; S1–C5 3.56, 2.62, 1.81